Easiest reactions found, calculated (electronic energies, gas phase; reactants and products apart; closed-shell steps only)

product, barrier, reaction energy (kcal/mol)

Reactions of C[C@H]1C[C@](C)(F)[SiH2]N1
C[C@H]1C[C@H](C)[Si@H](F)N1	34.2 ± 0.6	-56.9 ± 0.6
CC1=CC(C)N[SiH2]1.F	54.8 ± 0.6	7.8 ± 0.6  (loss of hydrogen fluoride)
C=C1CC(C)N[SiH2]1.F	59.5 ± 0.6	13.0 ± 0.6  (loss of hydrogen fluoride)
C/C(=C/C(C)N)[SiH2]F	72.1 ± 0.6	-18.3 ± 0.6
CC1=[SiH]NC(C)C1.F	74.2 ± 0.6	37.9 ± 0.6  (loss of hydrogen fluoride)
C=CCC(C)(F)[SiH2]N	75.1 ± 0.6	10.7 ± 0.6
CC1=N[SiH2]C(C)(F)C1.[H][H]	99.1 ± 0.6	30.7 ± 0.6  (loss of hydrogen)
CC1(F)CCCN[SiH2]1	107.3 ± 0.6	0.1 ± 0.6

---

Reactions of C/C=N/C(=O)S.NCCC(=S)S
CC(NC(=O)S)SC(=S)CCN	4.5 ± 0.8	-27.5 ± 0.8  (addition)
C[C@H]1N=C(S)O[C@](S)(CCN)S1	13.2 ± 0.8	-9.5 ± 0.8  ([4+2] cycloaddition)
C/C=N/C(=S)OC(S)(S)CCN	24.2 ± 0.8	3.8 ± 0.8  (addition)

---

Reactions of CCP(CC)C(C)O
C=CP(CC)CC.O	67.0 ± 0.6	11.6 ± 0.6  (loss of water)
C.CCP(C=O)CC	90.1 ± 2.1	10.8 ± 0.6  (loss of methane)

---

Reactions of OB1CC=CO1.OCCC1[BH2-][NH2+]1
OB1CC[C@H](OCC[C@H]2[BH2-][NH2+]2)O1	50.8 ± 0.8	-21.5 ± 0.8  (addition)
OCCC1[BH2-][NH+]1C1CCB(O)O1	60.1 ± 0.8	-24.4 ± 0.8  (addition)

---

Reactions of CNCNCC(C)(C)C
C=NCC(C)(C)C.CN	56.2 ± 0.6	15.0 ± 0.6  (loss of methylamine)
C=NC.CC(C)(C)CN	58.2 ± 0.6	15.2 ± 0.6
CN/C=N\CC(C)(C)C.[H][H]	75.0 ± 0.7	23.5 ± 0.6  (loss of hydrogen)
C=NCNC.CC(C)C	103.7 ± 0.6	20.1 ± 0.6
CCC(C)(C)NCNC	120.0 ± 0.6	1.0 ± 0.6

---

Reactions of CC[C@]1(O)C[C@@]1(C)S
CCC(C)(O)C(C)=S	53.5 ± 0.6	-13.9 ± 0.6
CCC(=O)CC(C)S	70.7 ± 0.6	-20.0 ± 0.6
C=C1CC1(O)CC.S	77.4 ± 0.6	35.0 ± 0.6  (loss of hydrogen sulfide)
CCC1(O)C=C1C.S	78.9 ± 0.6	40.2 ± 0.6  (loss of hydrogen sulfide)
C/C=C1/CC1(C)S.O	80.8 ± 0.6	23.3 ± 0.6  (loss of water)